Loss of hydrogen chloride, calculated (gas phase, electronic energies; products apart; closed-shell steps only; from a machine-learned potential)

(reaction energy, barrier; kJ/mol)
CCC(=O)C#CC(Cl)NN>>CCC(=O)C#C/C=N\N.Cl  15 ± 3  101 ± 3
NC(Cl)CCl>>Cl.N=CCCl  78 ± 1  115 ± 2
O/C=C1\CC(S)(Cl)O1>>Cl.O/C=C1\CC(=S)O1  14 ± 2  134 ± 2
NC(Cl)CCl>>Cl.N/C=C\Cl  72 ± 1  140 ± 2
CCC(O)(Cl)P(F)NC>>C/C=C(\O)P(F)NC.Cl  76 ± 3  141 ± 3
C/C=C(\C)C1(Cl)CCS1>>C=C/C(C)=C1/CCS1.Cl  54 ± 3  157 ± 3
C=C(C)CC(Cl)(Br)SC>>C=C(C)/C=C(\Br)SC.Cl  53 ± 3  168 ± 3
C=NC(C(=O)Cl)C1(C)CC1>>C=NC(=C=O)C1(C)CC1.Cl  118 ± 3  186 ± 3
F[C@@]12C[C@H](Cl)C=C=C1S2>>Cl.FC12C=CC=C=C1S2  39 ± 3  200 ± 3
C/C=C\C(Cl)C(C)(C)C>>C=C/C=C\C(C)(C)C.Cl  83 ± 3  228 ± 3
C[C@@H](Cl)C[C@H](S)C[SiH3]>>C/C=C/C(S)C[SiH3].Cl  80 ± 2  232 ± 2
CC1=N[C@@](C)(Cl)[C@]1(C)Cl>>C=C1C(C)=NC1(C)Cl.Cl  90 ± 3  235 ± 3
C[C@@H](Cl)[C@@H](N)O[SiH3]>>C=CC(N)O[SiH3].Cl  95 ± 2  238 ± 2
CC(=O)CC(Cl)Cl>>CC(=O)/C=C/Cl.Cl  65 ± 2  241 ± 2
CC(C)C(Cl)Cl>>CC(C)=CCl.Cl  61 ± 2  244 ± 2
CCC(Cl)Cl>>C/C=C\Cl.Cl  68 ± 1  246 ± 2
CCC(Cl)Cl>>C/C=C/Cl.Cl  71 ± 1  247 ± 2
C#CCC(Cl)Cl>>C#C/C=C\Cl.Cl  59 ± 2  249 ± 2
C[C@@H](Cl)[C@H](C#CS)N=C=N>>C=CC(C#CS)N=C=N.Cl  94 ± 3  259 ± 3
OCC(Cl)Cl>>Cl.O=CCCl  35 ± 1  261 ± 2
CC#C[C@@H](CCCl)[C@@H](Cl)C=N>>C=C[C@H](C#CC)[C@@H](Cl)C=N.Cl  81 ± 3  262 ± 3
CPCC(N)(Cl)CF>>CP/C=C(\N)CF.Cl  73 ± 2  280 ± 2
NC(Cl)CCl>>C=C(N)Cl.Cl  76 ± 1  291 ± 1
ClC[C@@H]1[C@H]2CCC[C@@H]12>>C=C1[C@H]2CCC[C@@H]12.Cl  120 ± 2  307 ± 3
COC(=O)C(Cl)Cl>>Cl.O=C1OCC1Cl  49 ± 2  368 ± 2